Computed reactions and barriers (electronic energies, gas phase; reactants and products apart; from a machine-learned potential)

C1=NCN[C:1]1.FC/C=C/C[OH:2]>>FC/C=C/C[O:2][CH:1]1C=NCN1
broken O2–H3; formed C1–O2, C1–H3
energy change -167 ± 3 kJ/mol   barrier 56 ± 3 kJ/mol

C1=NC[NH:2][C:1]1.OC/C=C/CF>>C1=NC[N:2]=[CH:1]1.OC/C=C/CF
broken N2–H3; formed C1–H3
energy change -150 ± 3 kJ/mol   barrier 143 ± 3 kJ/mol

C1C[C:4]2=[CH:3]N2O1.SC(=[CH2:1])[SH:2]>>SC([CH2:1][C:4]12CCON1[CH2:3]2)=[S:2]
broken S2–H5; formed C1–C4, H5–C3
energy change -306 ± 3 kJ/mol   barrier 28 ± 3 kJ/mol

C1=[C:3]2CCO[N:4]12.S[C:2](S)=[CH2:1]>>S[C:2]1(S)[CH2:1][C:3]12C=[N:4]OCC2
broken C3–N4; formed C1–C3, C2–C3
energy change -328 ± 3 kJ/mol   barrier 62 ± 9 kJ/mol